Calculated barriers (electronic energies, gas phase; relative to separate molecules; from a machine-learned potential, ±0.9 kcal/mol)

reactant: O=C/C=C/C(=O)O.c1ccncc1
product: O=C[C@@H]1[C@@H](C(=O)O)[C@H]2C=C[C@@H]1N=C2
barrier: 24.1 kcal/mol

reactant: O=C/C=C/C(=O)O.c1ccncc1
product: O=C(O)[C@@H]1C=CO[C@@H]2C=CN=C[C@@H]21
barrier: 37.5 kcal/mol

reactant: O=C/C=C/C(=O)O.c1ccncc1
product: O=C[C@@H]1C2C=CN(C=C2)[C@H]1C(=O)O
barrier: 40.2 kcal/mol

reactant: O=C/C=C/C(=O)O.c1ccncc1
product: O=C=CC(C(=O)O)N1C=CC=CC1
barrier: 46.4 kcal/mol

reactant: O=C/C=C/C(=O)O.c1ccncc1
product: O=C=C[C@@H](C(=O)O)[C@H]1C=CC=NC1
barrier: 56.8 kcal/mol